Easiest reactions found, calculated (electronic energies, gas phase; reactants and products apart; closed-shell steps only)

C[C@H]1CN2C[C@H]2C1=C=O

| product | barrier (kJ/mol) | reaction energy (kJ/mol) | kind |
|---|---|---|---|
| C=NCC1C(=O)/C1=C\C | 248 ± 3 | 110 ± 3 |  |
| C=CCN1CC1C=C=O | 379 ± 3 | 67 ± 3 |  |

C/N=C1/CC1Cl

| product | barrier (kJ/mol) | reaction energy (kJ/mol) | kind |
|---|---|---|---|
| C=C/C(Cl)=N/C | 149 ± 2 | -122 ± 2 |  |
| C=NC(=C)CCl | 203 ± 9 | -89 ± 2 |  |
| C=NC1=CC1.Cl | 287 ± 2 | 123 ± 2 | loss of hydrogen chloride |
| CN=C1C=C1.Cl | 306 ± 2 | 120 ± 2 | loss of hydrogen chloride |
| C=NC1=C(Cl)C1.[H][H] | 347 ± 2 | 213 ± 2 | loss of hydrogen |
| CNC1=CC1Cl | 372 ± 2 | 23 ± 2 | [1,3] hydrogen shift |

NOC1=CN1.NON(F)Cl

| product | barrier (kJ/mol) | reaction energy (kJ/mol) | kind |
|---|---|---|---|
| N=C(ON)C(F)N(Cl)ON | 25 ± 3 | -534 ± 3 |  |
| NON(F)[C@H]1N[C@]1(Cl)ON | 121 ± 9 | -365 ± 3 |  |

BrC1=COPS1.NSCCC=O

| product | barrier (kJ/mol) | reaction energy (kJ/mol) | kind |
|---|---|---|---|
| NSC/C=C/O[C@H]1OPS[C@@H]1Br | 157 ± 4 | -53 ± 4 | addition |
| NSCC[C@H]1OPO[C@H]1C(=S)Br | 168 ± 4 | -82 ± 4 |  |
| O[C@H]1CCSN[C@]2(Br)SPO[C@H]12 | 169 ± 4 | -121 ± 4 |  |
| O=CCCSNC1(Br)COPS1 | 250 ± 4 | -90 ± 4 | addition |

N#CON1C=C1

| product | barrier (kJ/mol) | reaction energy (kJ/mol) | kind |
|---|---|---|---|
| N#COC1C=N1 | 22 ± 2 | -210 ± 2 | [1,3] shift of a group |

N=CC/N=C/CCl

| product | barrier (kJ/mol) | reaction energy (kJ/mol) | kind |
|---|---|---|---|
| C#N.C=NCCCl | 191 ± 2 | 44 ± 2 | loss of hydrogen cyanide |
| ClCC1N=CCN1 | 211 ± 2 | -57 ± 2 |  |
| N=CCN/C=C/Cl | 282 ± 2 | 16 ± 2 | [1,3] hydrogen shift |
| C=C/N=C/C=N.Cl | 284 ± 2 | 48 ± 2 | loss of hydrogen chloride |